[3+2] cycloaddition, calculated reaction energy and barrier (gas phase, no zero-point energy; relative to separate molecules; ±0.8 kcal/mol)

reaction energy, barrier in kcal/mol
C=C=Cc1ccco1.[CH]N=O | C=C1ON=CC1c1ccco1 | -56.8 | 15.4
C=C=Cc1ccco1.[CH]N=O | C=C=C[C@]12C=NO[C@H]1C=CO2 | -26.6 | 18.5
CN=C=CON.S=C1C=N1 | CN1[C][C@H](ON)N2C(=S)[C@@H]12 | -27.0 | -1.9
C=C(C)C(N)F.CC(Br)=C=O | C[C@]1([C@H](N)F)CO[C][C@]1(C)Br | 9.7 | 36.8